Calculated relative energies of isomers, kcal/mol (gas phase, no zero-point energy; best shapes found; machine-learned potential, ±0.7 kcal/mol)

N=C1C[C@@](Cl)(Br)[C@H]2N[C@@H]12 < N#CC[C@@](Cl)(Br)[C@@H]1CN1 < N#C[C@@](Cl)(CBr)[C@@H]1CN1
0.0, 3.3, 6.0

COP(=O)(CCCN)OC < COP1(O)(OC)CCCN1 < COP(O)(=CCCN)OC < COP1(O)(OC)CCC1N < C=P(OC)(OC)OCCN < COP1(O)(OC)CC1CN
0.0, 23.2, 39.4, 45.4, 51.0, 61.5